Partners for O/C=C\Cl: lowest computed barriers found (electronic energies, gas phase; reactants and products apart; closed-shell steps only; from a machine-learned potential, ±0.5 kcal/mol)

| partner | products | barrier (kcal/mol) | reaction energy (kcal/mol) |
|---|---|---|---|
| ozone | O[C@@H]1OOO[C@@H]1Cl | 6.4 | -57.8 |
| formonitrile oxide | O[C@@H]1ON=C[C@@H]1Cl | 15.9 | -44.5 |
| nitrone | CN1C[C@@H](Cl)[C@@H](O)O1 | 17.1 | -33.1 |
| cyclopentadiene | O[C@@H]1[C@H](Cl)[C@@H]2C=C[C@H]1C2 | 22.4 | -25.5 |
| imidazole | O=CC(Cl)C1NC=CN1 | 25.6 | 3.9 |
| furan | O[C@@H]1[C@H](Cl)[C@@H]2C=C[C@H]1O2 | 27.6 | -9.6 |
| hydrogen cyanide | N=CC(Cl)C=O | 30.4 | -12.0 |
| hydrogen fluoride | OC(F)CCl | 40.3 | -17.5 |
| hydrogen sulfide | OC(S)CCl | 44.2 | -18.1 |
| ethanol | C=C=O.CCO.Cl | 56.9 | 8.5 |